Lowest calculated barriers found (electronic energies, gas phase; reactants and products apart; closed-shell steps only; from a machine-learned potential)

**NC1=C(N)N(CP)C1**

| product | barrier (kJ/mol) | reaction energy (kJ/mol) |
|---|---|---|
| C=C(N)/C(N)=N/CP | 110 ± 2 | -118 ± 2 |
| [NH-]C1=C(N)C[NH+]1CP | 270 ± 2 | 111 ± 2 |

**O=CCc1ccco1.c1cc[nH]c1**

| product | barrier (kJ/mol) | reaction energy (kJ/mol) |
|---|---|---|
| O=CC[C@@]12C=C[C@@H](O1)[C@@H]1C=CN[C@@H]12 | 141 ± 4 | 33 ± 4 |
| O[C@@H](Cc1ccco1)[C@@H]1C=CN=C1 | 168 ± 4 | 1 ± 4 |
| OC(Cc1ccco1)n1cccc1 | 188 ± 4 | -66 ± 4 |
| O=C(Cc1ccco1)C1C=CCN1 | 198 ± 4 | -9 ± 4 |
| O=CCC1=C[C@@H]([C@H]2C=CN=C2)CO1 | 220 ± 4 | 40 ± 4 |
| O=CC[C@@H]1OC=C[C@H]1[C@H]1C=CN=C1 | 224 ± 4 | 43 ± 4 |

**C=CC(=C)OC.CC(=O)CO**

| product | barrier (kJ/mol) | reaction energy (kJ/mol) |
|---|---|---|
| C=C(CCO/C(C)=C\O)OC | 174 ± 2 | -15 ± 2 |
| C=C(CO)OC(C)C(=C)OC | 174 ± 2 | -7 ± 2 |

**O=CCBr.c1cc[nH]c1**

| product | barrier (kJ/mol) | reaction energy (kJ/mol) |
|---|---|---|
| BrC[C@@H]1O[C@@H]2C=C[C@H]1N2 | 96 ± 3 | 36 ± 3 |
| BrC[C@@H]1O[C@H]2C=C[C@@H]1N2 | 111 ± 3 | 37 ± 3 |
| O[C@@H](CBr)[C@H]1C=CN=C1 | 157 ± 3 | -4 ± 3 |
| O[C@@H](CBr)[C@@H]1C=CN=C1 | 161 ± 3 | -4 ± 3 |
| Br/C=C/OC1CC=CN1 | 175 ± 3 | 55 ± 3 |
| Br/C=C/OC1C=CNC1 | 183 ± 3 | 74 ± 3 |
| OC(CBr)n1cccc1 | 194 ± 3 | -63 ± 3 |
| O=C(CBr)C1C=CCN1 | 201 ± 3 | -5 ± 3 |
| O=C[C@@H](Br)[C@@H]1C=CCN1 | 205 ± 3 | 13 ± 3 |
| OC(CBr)c1cc[nH]c1 | 261 ± 3 | -76 ± 3 |

**C=C1CN=CCCN1CC**

| product | barrier (kJ/mol) | reaction energy (kJ/mol) |
|---|---|---|
| C=C/C=N\C/C(C)=N/CC | 246 ± 3 | 26 ± 3 |
| C=C1C[N-]C=CC[NH+]1CC | 250 ± 3 | 199 ± 3 |
| C=CN(CC)C(=C)CN=C | 302 ± 3 | 68 ± 3 |

**CC/N=C(/O)C(C)C**

| product | barrier (kJ/mol) | reaction energy (kJ/mol) |
|---|---|---|
| CCNC(=O)C(C)C | 131 ± 2 | -59 ± 2 |
| C=C.CC(C)C(=N)O | 321 ± 2 | 81 ± 2 |
| C.C=NC(O)=C(C)C | 348 ± 2 | 117 ± 2 |
| CCN=C=C(C)C.O | 363 ± 2 | 135 ± 2 |
| CCC.CCN=C=O | 365 ± 2 | 19 ± 2 |
| C.C/C=N/C(O)=C\C | 374 ± 3 | 102 ± 2 |

**C=CCc1ccco1**

| product | barrier (kJ/mol) | reaction energy (kJ/mol) |
|---|---|---|
| C1=C[C@@]23C[C@H]2C[C@H]1O3 | 222 ± 1 | 191 ± 1 |
| C1=C[C@@]23C[C@@H]2C[C@@H]1O3 | 222 ± 1 | 191 ± 1 |
| C=C[C@@H]1[C@H]2C=CO[C@@H]12 | 302 ± 8 | 112 ± 1 |
| C/C=C/c1ccco1 | 323 ± 1 | -24 ± 1 |
| C1=CC2(C=CC2)OC1 | 340 ± 1 | 116 ± 1 |
| C#C.C=C1CC=CO1 | 340 ± 1 | 230 ± 1 |
| C=C/C=C1/C=CCO1 | 357 ± 2 | 35 ± 1 |
| C=C/C=C1\C=CCO1 | 364 ± 2 | 39 ± 1 |
| C=CCC=C=CC=O | 379 ± 1 | 124 ± 1 |
| C=CC1C=CC(=C)O1 | 381 ± 9 | 52 ± 1 |
| C=C=CC(=O)CC=C | 385 ± 1 | 108 ± 1 |
| C=C1CC12C=CCO2 | 389 ± 1 | 171 ± 1 |

**C=CCC(C)=O.Nc1ccccc1**

| product | barrier (kJ/mol) | reaction energy (kJ/mol) |
|---|---|---|
| CC(=O)C[C@@H]1C[C@H]2C=C[C@@H]1C=C2N | 145 ± 4 | -2 ± 4 |
| CC(=O)C[C@@H](C)[C@@H]1C=CC=CC1=N | 169 ± 4 | 3 ± 4 |
| CC(=O)CCCC1C=CC=CC1=N | 193 ± 4 | 11 ± 4 |
| C=C/C=C(/C)OC1C=C(N)C=CC1 | 197 ± 4 | 104 ± 4 |
| CC(=O)/C=C/CC1C=CC(N)=CC1 | 213 ± 4 | 31 ± 4 |

**O=CC[SiH3]**

| product | barrier (kJ/mol) | reaction energy (kJ/mol) |
|---|---|---|
| C=CO[SiH3] | 130 ± 1 | -47 ± 1 |
| [OH+]=CC[SiH2-] | 234 ± 1 | 169 ± 1 |
| C=C=O.[SiH4] | 255 ± 1 | 124 ± 1 |
| O/C=C\[SiH3] | 259 ± 1 | 28 ± 1 |
| C=O.C=[SiH2] | 295 ± 1 | 213 ± 1 |

**C[C@@H](O)[C@H](C=O)CN**

| product | barrier (kJ/mol) | reaction energy (kJ/mol) |
|---|---|---|
| C=N.CC(O)/C=C/O | 198 ± 2 | 143 ± 2 |
| C[C@H]1O[C@@H](O)[C@@H]1CN | 230 ± 2 | 57 ± 2 |
| C/C=C(/C=O)CN.O | 251 ± 2 | 50 ± 2 |
| CC(O)/C(=C\O)CN | 330 ± 2 | 44 ± 2 |
| CC=O.NCCC=O | 394 ± 2 | 72 ± 2 |
| C.NCC(C=O)C=O | 398 ± 2 | 67 ± 2 |

**O=C(Cc1cccs1)c1ccc(Cl)cc1**

| product | barrier (kJ/mol) | reaction energy (kJ/mol) |
|---|---|---|
| C=C=CC(=S)CC(=O)c1ccc(Cl)cc1 | 448 ± 4 | 185 ± 4 |

**C=C/C=C/OC.CC(=O)C(C)C**

| product | barrier (kJ/mol) | reaction energy (kJ/mol) |
|---|---|---|
| C=CCC(OC)OC(C)=C(C)C | 165 ± 2 | -9 ± 2 |
| CO/C=C/CCCC(C)C(C)=O | 387 ± 3 | -75 ± 2 |